Computed reactions, easiest found (gas phase, electronic energies; products apart; closed-shell steps only; ±0.03 eV)

Fc1ccc(CP)cc1

| product | barrier (eV) | reaction energy (eV) |
|---|---|---|
| F[C@H]1C=C[C@]2(C=C1)CP2 | 2.71 | +1.24 |
| FC1=CC2PCC2=CC1 | 3.66 | +1.25 |
| C=P.Fc1ccccc1 | 4.14 | +1.13 |
| FC1C=CC(=CP)C=C1 | 4.37 | +1.22 |

CC(=O)PCc1ccc(C#N)cc1

| product | barrier (eV) | reaction energy (eV) |
|---|---|---|
| C/C(O)=P\Cc1ccc(C#N)cc1 | 2.18 | +0.37 |
| CPCc1ccc(C#N)cc1.[C-]#[O+] | 2.99 | +0.09 |
| C.N#Cc1ccc(CP=C=O)cc1 | 3.31 | +0.56 |
| CC(=O)P1CC2=CCC(C#N)=CC21 | 3.38 | +1.27 |